Lowest calculated barriers found (electronic energies, gas phase; products apart; from a machine-learned potential)

# CS/N=C(\C)C(N)=C=S
1. CSN1C(=S)C(N)=C1C; barrier 20 ± 1 kcal/mol, energy change 8 ± 1 kcal/mol  (ring closure (ring of 4))
2. CSN/C(C)=C(\[NH-])C#[S+]; barrier 35 ± 2 kcal/mol, energy change 33 ± 2 kcal/mol  ([1,4] hydrogen shift)
3. CS/N=C(\C)C(=N)[C]S; barrier 54 ± 1 kcal/mol, energy change 38 ± 1 kcal/mol  ([1,4] hydrogen shift)
4. CS/N=C(\C)C(=N)C=S; barrier 59 ± 2 kcal/mol, energy change -7 ± 1 kcal/mol  ([1,3] hydrogen shift)
5. C.C=C(N=S)C(N)=C=S; barrier 79 ± 1 kcal/mol, energy change 47 ± 2 kcal/mol  (loss of methane)

---

# CN/C(C)=C/C(=O)CF
1. C=C(/C=C(\O)CF)NC; barrier 29 ± 1 kcal/mol, energy change 13 ± 1 kcal/mol  ([1,5] hydrogen shift)
2. C/N=C(\C)CC(=O)CF; barrier 55 ± 1 kcal/mol, energy change 7 ± 1 kcal/mol  ([1,3] hydrogen shift)
3. CN/C(C)=C/C(O)=C\F; barrier 68 ± 1 kcal/mol, energy change 20 ± 1 kcal/mol  ([1,3] hydrogen shift)
4. C/[NH+]=C(/C)C/C([O-])=C/F; barrier 74 ± 1 kcal/mol, energy change 44 ± 1 kcal/mol  ([1,3] hydrogen shift)
5. C=C(C=C=O)NC.CF; barrier 86 ± 1 kcal/mol, energy change 35 ± 1 kcal/mol  (loss of fluoromethane)